Ring opening: 12 computed examples (electronic energies, gas phase; closed-shell steps only; from a machine-learned potential, ±0.6 kcal/mol)

(reaction energy; kcal/mol)
- S=NN1OC2=C1CC2 → O=C1CC/C1=N\N=S: -98.7
- N#CC1OC=C1Br → N#C/C=C(\Br)C=O: -31.3
- C=C[C@@H]1C=C(Cl)[C@@]1(C)S → C=C/C=C/C(Cl)=C(\C)S: -14.1
- C[C@@H]1C=C(S)[C@@H]1/C=C/C=S → C/C=C/C(S)=C\C=C\C=S: -13.9
- C=C[C@@H]1C=C(Cl)[C@@]1(C)S → C=C/C=C\C(Cl)=C(\C)S: -10.2
- FC1=C=NC=CS1 → FC#C/N=C\C=S: 19.0
- CCCC1(F)CC=C1O → C=C/C(O)=C(/F)CCC: -7.1
- O=C1NC(=O)P2NC12 → O=c1c[nH+]pc([O-])[nH]1: -0.2
- FC1=C=C(Br)C=CC1 → C=C/C=C(/Br)C#CF: 10.9
- CC/C(=C/C1CN1C)ON → [CH2-]/[N+](C)=C\C=C(\CC)ON: 14.4
- CCCC1CC(CC)=C1F → C=C(CC)/C(F)=C\CCC: -3.9
- C=C[C@@H]1O[C@@H]1CF → C=C[CH-]/[O+]=C/CF: 35.2